Isomers, calculated energies in kcal/mol (gas phase, electronic energies; best shapes found; from a machine-learned potential, ±0.5 kcal/mol)

| isomer | energy |
|---|---|
| [NH2+]=CO[BH-]1N=CNN=CO1 | 0 |
| C1=NNCN2NCOB2O1 | 2 |
| O=CNN1BOC=NNC1 | 24 |
| O=CNN1C=[NH+]NC2O[BH-]21 | 57 |

---

| isomer | energy |
|---|---|
| CC1=CC=C(C)CC1 | 0 |
| CC1=CC=CCC1C | 2 |
| CC1=CCC(C)C=C1 | 3 |
| CC1=C[C@@H]2[C@@H](C)[C@@H]2C1 | 14 |
| C[C@@H]1C=C[C@@]2(C)C[C@@H]12 | 15 |
| C[C@@H]1C=C[C@]2(C)C[C@H]12 | 16 |